Computed reactions, easiest found (gas phase, electronic energies; reactants and products apart; closed-shell steps only)

NC(O)(O)C(=S)C#CN=O

| product | barrier (kJ/mol) | reaction energy (kJ/mol) | kind |
|---|---|---|---|
| NC(=O)O.[O-]N=C=C=C=[SH+] | 82 ± 9 | -117 ± 3 |  |
| NC(=O)C(=S)C#CN=O.O | 153 ± 3 | -16 ± 3 | loss of water |


CC1C=CC1=S.S=C1CCC=N1

| product | barrier (kJ/mol) | reaction energy (kJ/mol) | kind |
|---|---|---|---|
| C[C@@H]1C(=S)[C@@H]2[C@H]1SC1=N[C@@H]2CC1 | 91 ± 4 | 17 ± 4 | [4+2] cycloaddition |
| C[C@@H]1C=C[C@]12SSC1=N[C@H]2CC1 | 94 ± 4 | 12 ± 4 | [4+2] cycloaddition |
| CC1=C[C@@H]([C@@]2(S)CCC=N2)C1=S | 102 ± 4 | -98 ± 4 | addition |
| CC1=C[C@@H](S[C@@H]2CCC=N2)C1=S | 106 ± 4 | -85 ± 4 | addition |
| CC1=C[C@@H]([C@@H]2CCC(=S)N2)C1=S | 115 ± 4 | -162 ± 4 | addition |
| C[C@@H]1C[C@@H](N2C=CCC2=S)C1=S | 147 ± 4 | -137 ± 4 | addition |
| CC1CC=C1SC1=NC(=S)CC1 | 242 ± 4 | -112 ± 4 | addition |


CC[C@@H]1OCC[C@]1(C)N

| product | barrier (kJ/mol) | reaction energy (kJ/mol) | kind |
|---|---|---|---|
| CCC1OCC=C1C.N | 294 ± 3 | 60 ± 3 | loss of ammonia |
| C=C1CCOC1CC.N | 305 ± 3 | 74 ± 3 | loss of ammonia |
| C/C=C/OCC[C-](C)[NH3+] | 367 ± 3 | 318 ± 3 |  |
| CCOC(CC)C(C)=N | 405 ± 3 | 45 ± 3 |  |
| CCCOCCC(C)=N | 414 ± 3 | 52 ± 3 |  |
| CC[C@@]1(N)OCC[C@@H]1C | 446 ± 3 | -19 ± 3 |  |


C/C(N)=N\CS.NCN/N=C\Cl

| product | barrier (kJ/mol) | reaction energy (kJ/mol) | kind |
|---|---|---|---|
| C[C@@](N)(NCS)[C@H](Cl)/N=N/CN | 131 ± 4 | -14 ± 4 | addition |


CCC(N)C1OO1

| product | barrier (kJ/mol) | reaction energy (kJ/mol) | kind |
|---|---|---|---|
| CCC(N)OC=O | 101 ± 9 | -351 ± 2 |  |
| CC/C(N)=C\OO | 271 ± 2 | -2 ± 2 |  |


C[C@@H](CP)[C@@H](N)CO

| product | barrier (kJ/mol) | reaction energy (kJ/mol) | kind |
|---|---|---|---|
| C=C(N)C(C)CP.O | 314 ± 2 | 25 ± 2 | loss of water |
| C/C(=C/CO)CP.N | 326 ± 3 | 55 ± 2 | loss of ammonia |
| CC(C=N)CP.CO | 340 ± 9 | 86 ± 2 | loss of methanol |
| C=O.CC(CN)CP | 420 ± 2 | 87 ± 2 | loss of formaldehyde |


CCC(O)=C=NCN

| product | barrier (kJ/mol) | reaction energy (kJ/mol) | kind |
|---|---|---|---|
| C=N.CCC(O)C#N | 117 ± 2 | -30 ± 2 |  |
| CCC(=O)/C=N/CN | 196 ± 2 | -106 ± 2 | [1,3] hydrogen shift |


C=C1ON2[C@@H](N)[C@]2(O)O1

| product | barrier (kJ/mol) | reaction energy (kJ/mol) | kind |
|---|---|---|---|
| C=C1ONC(O)(C=N)O1 | 170 ± 3 | -73 ± 3 |  |
| C=C(O)O/N=C(\[O-])C=[NH2+] | 195 ± 3 | -26 ± 3 |  |


CC=C=C(C)CNC(C)P

| product | barrier (kJ/mol) | reaction energy (kJ/mol) | kind |
|---|---|---|---|
| C=NC(C)P.CC#CCC | 211 ± 3 | 73 ± 3 |  |
| CC=C=C(C)C/N=C\C.P | 243 ± 3 | 75 ± 3 |  |
| C=NC(C)P.CC=C=CC | 318 ± 3 | 82 ± 3 |  |
| C.C#C/C(C)=C/NC(C)P | 391 ± 3 | 60 ± 3 | loss of methane |
| C.CC=C=C(C)C/N=C\P | 453 ± 3 | 62 ± 3 | loss of methane |


C#C[C@@H]1[SiH2]NSN[C@H]1CCC

| product | barrier (kJ/mol) | reaction energy (kJ/mol) | kind |
|---|---|---|---|
| C#CC1[SiH2][NH+]([S-])NC1CCC | 249 ± 9 | 167 ± 3 | [1,2] shift of a group |
| C=C1[C@H](C)C[C@@H]2NSN[SiH2][C@@H]12 | 344 ± 9 | -101 ± 3 |  |


O=C1OCCCC1Br

| product | barrier (kJ/mol) | reaction energy (kJ/mol) | kind |
|---|---|---|---|
| Br.O=C1C=CCCO1 | 231 ± 2 | 58 ± 3 | loss of hydrogen bromide |
| C=CCC(Br)C(=O)O | 287 ± 2 | 20 ± 2 |  |
| OC1=C(Br)CCCO1 | 292 ± 2 | 62 ± 2 | [1,3] hydrogen shift |
| O=C=C(Br)CCCO | 308 ± 2 | 139 ± 2 |  |
| O=CCCC(Br)C=O | 310 ± 2 | 73 ± 2 |  |
| O=C1OCCC1CBr | 329 ± 3 | -20 ± 2 |  |


C/C=C(\CP(C)C)OC(F)=S

| product | barrier (kJ/mol) | reaction energy (kJ/mol) | kind |
|---|---|---|---|
| CC=C=CP(C)C.O=C(F)S | 177 ± 3 | 72 ± 3 |  |
| CC#CCP(C)C.O=C(F)S | 182 ± 3 | 70 ± 3 |  |
| CC(C(=O)CP(C)C)C(F)=S | 191 ± 3 | -46 ± 3 | [1,3] shift of a group |
| C=C(CC)OC(F)=S.C=PC | 214 ± 3 | 135 ± 3 |  |
| C=CC(=C)OC(F)=S.CPC | 267 ± 9 | 126 ± 3 |  |